Calculated reactions, lowest barriers found (electronic energies, gas phase; products apart)

reaction, barrier, reaction energy (kcal/mol)
SNC1OC2=CCC1=CC2 >> O=C1C[C@H]2/C(=C/NS)C[C@@H]12  2 ± 1  -88 ± 1
SNC1OC2=CCC1=CC2 >> [O-]C1=CCC(/C=[NH+]\S)=CC1  17 ± 2  -71 ± 2
F[C@]1(Cl)COCC[C@@H]1S >> F[C@@]1(S)COCC[C@H]1Cl  51 ± 1  1 ± 1
F[C@]1(Cl)COCC[C@@H]1S >> Cl.FC1=C(S)CCOC1  58 ± 1  18 ± 1
F[C@]1(Cl)COCC[C@@H]1S >> Cl.FC1=COCCC1S  59 ± 1  19 ± 1
F[C@]1(Cl)COCC[C@@H]1S >> F.SC1CCOC=C1Cl  78 ± 1  12 ± 1
F[C@]1(Cl)COCC[C@@H]1S >> C=C[C@H](S)[C@@](F)(Cl)CO  83 ± 1  14 ± 1
F[C@]1(Cl)COCC[C@@H]1S >> C[C@H]1OC[C@](F)(Cl)[C@H]1S  102 ± 1  3 ± 1